Calculated reactions, lowest barriers found (gas phase, no zero-point energy; products apart)

**C/N=C(/C)C(C)=C=O**

| product | barrier (kcal/mol) | reaction energy (kcal/mol) |
|---|---|---|
| C=N/C(C)=C(/C)C=O | 22 ± 1 | -1 ± 1 |
| C=N/C(C)=C/C.[C-]#[O+] | 60 ± 2 | 4 ± 1 |
| C=C(NC)C(C)=C=O | 61 ± 1 | 2 ± 1 |
| C/C(C=O)=C1/CN1C | 64 ± 1 | 21 ± 1 |
| CC1=C(C)C(=O)CN1 | 67 ± 1 | -30 ± 1 |
| C.C=NC(C)=C=C=O | 87 ± 1 | 32 ± 1 |